Ring closure (ring of 6), calculated (gas phase, no zero-point energy; closed-shell steps only)

(barrier, reaction energy; kJ/mol)
- C=C/C=C\C(F)=C=NC → C/N=C1/CC=CC=C1F: 63 ± 3, -142 ± 3
- CC#CCC(=O)O[O-] → CC1=[C-]CC(=O)OO1: 77 ± 1, 29 ± 2
- C=NC#CC(C)=O → CC1=C=C=NCO1: 200 ± 2, 156 ± 2
- C=C/C=C\C(F)=C=NC → C/N=C1\CC=CC=C1F: 52 ± 3, -155 ± 3
- CC(=N)C=C=C=CO → CC1=CC#CC(O)N1: 240 ± 3, 74 ± 2
- CC(=O)/C=C(\[O-])Cc1ccc(Cl)cc1 → CC(=O)[C@@H]1C(=O)CC2=C[C@H]1C(Cl)=C[CH-]2: 327 ± 5, 308 ± 4
- C#CO[C]C1=C(Cl)C1 → ClC12C=C=[O+][C-]=C1C2: 107 ± 3, -19 ± 9
- C#C/C(=C\C=C)CN=C=NC → CN=C=NCC1=C=CCC=C1: 162 ± 3, 54 ± 3
- C#CCC/C([O-])=C\C(C)=O → CC(=O)C1C=[C-]CCC1=O: 120 ± 2, 86 ± 2
- C=C=C=C(Cl)/C(=C\C)CC → CCC1=C(Cl)C#CCC1C: 196 ± 3, 58 ± 3